Computed reactions and their energies (gas phase, no zero-point energy; ±0.014 eV)

C(=[CH2:1])[C@@:2]12CC[C@:3]1([CH3:4])O2>>C(/[CH3:1])=[C:2]1\CC[C:3](=[CH2:4])O1
broken C2-C3, C4-H5; formed C1-H5
ΔE = -1.26 eV

C=C[C@@]12CC[C@:1]1([CH3:2])[O:3]2>>C=CC1([OH:3])CC[C:1]1=[CH2:2]
broken C1-O3, C2-H4; formed O3-H4
ΔE = -0.26 eV

C=C[C@:1]12[C@](C)(C[CH2:2]1)[O:3]2>>C=C[C:1]1=[CH:2]CC1(C)[OH:3]
broken C1-O3, C2-H4; formed O3-H4
ΔE = -0.46 eV

C=C[C@@]12C[CH2:1][C@:2]1(C)[O:3]2>>C=CC1([OH:3])C[CH:1]=[C:2]1C
broken C1-H4, C2-O3; formed O3-H4
ΔE = -0.29 eV